Loss of carbon monoxide, calculated (gas phase, electronic energies; products apart; closed-shell steps only; machine-learned potential, ±0.7 kcal/mol)

(reaction energy; kcal/mol)
CP1C(=O)/C1=C/Br>>C#CP(C)Br.[C-]#[O+]  -22
C=C(CC(C)(C)F)C(=O)Br>>C=C(Br)CC(C)(C)F.[C-]#[O+]  13
O=C(O)CCSSCc1ccccc1>>OCCSSCc1ccccc1.[C-]#[O+]  26
CN1C(=C=O)N1C>>CN=C=NC.[C-]#[O+]  -62
CCOC(C)C(N)=C=O>>CCOC(C)C=N.[C-]#[O+]  -8
COC[Si](C)(N)C(=O)CS>>COC[Si](C)(N)CS.[C-]#[O+]  -2